[R]CCC(=O)[O-] ([1,3] shift of a group): calculated barriers for 8 substituents R (gas phase, no zero-point energy; closed-shell steps only; lowest routes found; from a machine-learned potential)

R = carboxymethyl: O=C([O-])CCCC(=O)O → C=C([O-])OCCC(=O)O

| R | barrier (kcal/mol) | reaction energy (kcal/mol) |
|---|---|---|
| phenyl | 96.4 ± 2.0 | +35.8 ± 0.5 |
| 4-fluorophenyl | 96.7 ± 2.2 | +35.9 ± 0.8 |
| ethyl | 101.4 ± 0.3 | +35.8 ± 0.3 |
| carboxymethyl | 101.4 ± 0.4 | +37.4 ± 0.4 |
| H | 101.5 ± 0.2 | +37.5 ± 0.2 |
| isopropyl | 101.6 ± 0.3 | +34.7 ± 0.3 |
| tert-butyl | 101.7 ± 0.4 | +33.0 ± 0.4 |
| benzyl | 102.7 ± 0.5 | +35.9 ± 0.5 |